Calculated barriers (electronic energies, gas phase; ±0.5 kcal/mol)

C=C=C[C@@](C)(OC=N)[C@H](C)O
* C=C(/C=C(\C)C(C)O)NC=O, barrier 36.1 kcal/mol
* C=C=C[C@@]1(C)O[C@H](N)O[C@H]1C, barrier 45.5 kcal/mol
* C=C/C=C(\C)OC=N.CC=O, barrier 53.5 kcal/mol
* C=C=CC(C)(C=C)OC=N.O, barrier 79.4 kcal/mol

* * *

COCCC(O)S
* COCCC=S.O, barrier 43.8 kcal/mol
* COCCC=O.S, barrier 47.8 kcal/mol
* COC/C=C/O.S, barrier 65.2 kcal/mol
* CCOC.OC=S, barrier 75.2 kcal/mol
* COCCC(O)=S.[H][H], barrier 77.0 kcal/mol